Substituent effects on [R]CO with silane, computed (gas phase, electronic energies; relative to separate molecules; lowest routes found; machine-learned potential)

R = trifluoromethoxy: OCOC(F)(F)F.[SiH4] → FC(F)(F)OCO[SiH3].[H][H]

barrier, kcal/mol
OC[SiH3].[SiH4] → [H][H].[SiH3]CO[SiH3]: 35.4 ± 0.3
CP(C)CO.[SiH4] → CP(C)CO[SiH3].[H][H]: 35.5 ± 0.4
CCCO.[SiH4] → CCCO[SiH3].[H][H]: 35.6 ± 0.3
CO.[SiH4] → CO[SiH3].[H][H]: 35.9 ± 0.2
OCC1CC1.[SiH4] → [H][H].[SiH3]OCC1CC1: 36.1 ± 0.4
NCO.[SiH4] → NCO[SiH3].[H][H]: 36.3 ± 0.3
OCF.[SiH4] → FCO[SiH3].[H][H]: 37.5 ± 0.3
CC#CCO.[SiH4] → CC#CCO[SiH3].[H][H]: 37.5 ± 0.4
OCc1ccc(C(F)(F)F)cc1.[SiH4] → FC(F)(F)c1ccc(CO[SiH3])cc1.[H][H]: 37.7 ± 0.9
CC(=O)NCO.[SiH4] → CC(=O)NCO[SiH3].[H][H]: 38.1 ± 0.5
OCCF.[SiH4] → FCCO[SiH3].[H][H]: 38.1 ± 0.4
OCCCl.[SiH4] → [H][H].[SiH3]OCCCl: 39.6 ± 0.3
OCC(F)(F)F.[SiH4] → FC(F)(F)CO[SiH3].[H][H]: 39.7 ± 0.5
COCCO.[SiH4] → COCCO[SiH3].[H][H]: 40.0 ± 0.4
O=[N+]([O-])CO.[SiH4] → O=[N+]([O-])CO[SiH3].[H][H]: 40.7 ± 0.5
COCO.[SiH4] → COCO[SiH3].[H][H]: 40.8 ± 0.4
CC(=O)CO.[SiH4] → CC(=O)CO[SiH3].[H][H]: 41.3 ± 0.4
OCOC(F)(F)F.[SiH4] → FC(F)(F)OCO[SiH3].[H][H]: 41.7 ± 0.6
COC(=O)CO.[SiH4] → COC(=O)CO[SiH3].[H][H]: 41.8 ± 0.5
CS(=O)(=O)CO.[SiH4] → CS(=O)(=O)CO[SiH3].[H][H]: 42.3 ± 0.5
OCCl.[SiH4] → [H][H].[SiH3]OCCl: 42.7 ± 0.3